Isomers, calculated energies in kcal/mol (electronic energies, gas phase; best shapes found; machine-learned potential)

| isomer | energy |
|---|---|
| C=C=CC(Cl)C(=O)CCl | 0 |
| C=C1CC1(Cl)C(=O)CCl | 4 ± 1 |
| C#CC/C(Cl)=C(\O)CCl | 8 ± 1 |
| C=C1CC1(Cl)/C(O)=C\Cl | 17 ± 1 |
| ClCC1(Cl)OCC2=C1C2 | 39 ± 1 |

---

| isomer | energy |
|---|---|
| O=C=NSC1CC=N1 | 0 |
| C=C/C=N\C(=O)N=S | 17 ± 2 |
| O=C(N=S)N1[C@@H]2C[C@@H]21 | 58 ± 2 |

---

| isomer | energy |
|---|---|
| C=NC(C)(CC)CN | 0 |
| CCC(C)(C=N)NC | 0 |
| C/C=C(/C)C(N)NC | 2 ± 1 |
| CC[C@@]1(C)[C@H](N)N1C | 11 ± 1 |

---

| isomer | energy |
|---|---|
| C[C@@H](Cl)C1=NC[SiH2][C@@H]1C | 0 |
| C=[SiH]/N=C(\CC)C(C)Cl | 18 ± 1 |
| C=C/C(=N\C[SiH3])C(C)Cl | 24 ± 1 |
| C/C=C(/C(C)Cl)N1C[SiH2]1 | 25 ± 1 |
| C=C/C(=N/C[SiH3])C(C)Cl | 26 ± 1 |